Isomers, calculated energies in kJ/mol (gas phase, electronic energies; best shapes found)

N=C1COCCN1 < N=C1CNCCO1 < NC1C=NCCO1 < C1CO[C@H]2N[C@H]2N1 < OCCNC1C=N1 < NCCOC1C=N1 < [CH]N/C=N/CCO < [CH]N/C=N\CCO
0, 9 ± 2, 26 ± 2, 107 ± 2, 180 ± 2, 192 ± 2, 242 ± 2, 258 ± 2

---

CCSCC(=O)OC < CCSC(=O)COC < CCOCC(=S)OC < CCSC1(OC)CO1
0, 58 ± 2, 112 ± 2, 175 ± 2

---

CC1(C)[C@@H](N)NO[C@H]1O < CC(C)(C=O)C(N)NO < CC1(C)[C@H](NO)N[C@@H]1O
0, 24 ± 3, 67 ± 3

---

C/C(Br)=C/C=N < C/C(Br)=C\C=N < C=C(Br)/C=C\N < N=C[C@H]1C[C@@H]1Br < NC1C=C(Br)C1
0, 6 ± 2, 15 ± 2, 48 ± 2, 68 ± 2

---

C[C@H]1C[C@@H](CO)CN1C < C=CCC(CO)CNC < CC(C)N(C)C/C=C/O
0, 73 ± 3, 87 ± 3

---

NC[C@H]1CCC(=O)[C@H]1Br < NCC1CCC(O)=C1Br < CCC(CN)C(Br)=C=O
0, 32 ± 3, 113 ± 3

---

O=C(CCl)OC/C=C/c1cccs1 < C=CC(OC(=O)CCl)c1cccs1 < Cl/C=C1\OCCC(c2cccs2)O1
0, 16 ± 4, 78 ± 4

---

C/C=C\[C@H]1NC[Si@]1(O)Cl < CC[C@H]1[C@H]2N1C[Si@]2(O)Cl < CC[C@H]1[C@H]([Si](=O)Cl)N1C < CCC1CN1C[Si](=O)Cl < C=NC(/C=[Si](/O)Cl)CC
0, 14 ± 3, 91 ± 3, 105 ± 3, 111 ± 3

---

C1=CCCC=C1 < C1=C[C@H]2C[C@H]2C1 < C=C/C=C\C=C < C=C=C/C=C\C < C=CC1C=CC1
0, 49 ± 1, 70 ± 1, 127 ± 1, 133 ± 1

---

C/C=C(/C=O)OC(C)=O < CC(=O)OC1C=CCO1 < CC(=O)OC/C=C/C=O < CC1(O)CC=C(C=O)O1 < C=CC(C=O)OC(C)=O < C=C/C(=C\O)OC(C)=O < C=C1O[C@H](C)[C@H](C=O)O1 < C=C[C@H]1OC(=C)O[C@H]1O < C=CC(C=O)OC(=C)O
0, 2 ± 2, 8 ± 2, 23 ± 2, 27 ± 2, 55 ± 2, 82 ± 2, 100 ± 2, 143 ± 2